Computed reactant, transition state and product (electronic energies, gas phase; from a machine-learned potential, ±1.5 kcal/mol)

C#CC(Cc1ccccc1)N=O → O=NC1=C=CC2CC=CC=C2C1

Reactant (Å):
C -0.07 1.42 0.60
C -0.12 0.67 1.94
N -0.02 1.73 3.02
O -1.06 1.91 3.58
C -0.20 0.48 -0.56
C -1.46 0.02 -0.95
C -1.59 -0.88 -2.01
C -0.46 -1.32 -2.69
C 0.80 -0.87 -2.31
C 0.93 0.03 -1.25
C 0.99 -0.25 2.11
C 1.93 -1.00 2.26
H 0.87 1.97 0.55
H -0.88 2.14 0.60
H -1.08 0.16 2.06
H -2.34 0.37 -0.43
H -2.57 -1.23 -2.30
H -0.56 -2.02 -3.50
H 1.68 -1.21 -2.83
H 1.91 0.38 -0.95
H 2.74 -1.67 2.39

Transition state (Å), 97 kcal/mol above it:
C -0.10 1.67 0.68
C 0.29 0.49 1.60
N -0.44 0.17 2.84
O -1.46 0.80 2.98
C -0.09 0.90 -0.61
C -1.25 0.66 -1.28
C -1.54 -0.63 -1.80
C -0.81 -1.67 -1.27
C 0.35 -1.41 -0.49
C 1.06 -0.11 -0.74
C 1.68 0.29 1.51
C 2.18 0.12 0.29
H 0.66 2.44 0.78
H -1.09 2.07 0.90
H -0.05 -0.65 0.87
H -2.06 1.38 -1.21
H -2.42 -0.81 -2.39
H -1.15 -2.70 -1.39
H 0.96 -2.25 -0.19
H 1.52 -0.08 -1.73
H 3.21 0.14 -0.01

Product (Å), at 33 kcal/mol:
C -0.06 1.87 0.67
C 0.44 1.20 1.93
N -0.33 1.02 3.11
O -1.41 1.58 3.08
C -0.24 0.70 -0.29
C -1.39 0.46 -0.93
C -1.56 -0.73 -1.76
C -0.72 -1.77 -1.62
C 0.40 -1.70 -0.62
C 0.92 -0.27 -0.50
C 1.52 0.44 1.69
C 1.99 -0.06 0.57
H 0.69 2.58 0.30
H -1.00 2.39 0.84
H 0.04 -2.03 0.36
H -2.22 1.15 -0.83
H -2.39 -0.78 -2.44
H -0.87 -2.68 -2.18
H 1.22 -2.36 -0.90
H 1.40 -0.00 -1.45
H 3.04 -0.18 0.32

Changing bonds at start, saddle and product (Å; atoms numbered as listed): C2–H15 1.09, 1.39, 3.61; C9–H15 4.86, 1.61, 1.10; C10–C12 3.80, 1.53, 1.52